Computed reactions, easiest found (gas phase, electronic energies; reactants and products apart; closed-shell steps only)

Reactions of C[C@]1(O)CC[C@]1(CCl)O[SiH3]
* CCC(CCl)(O[SiH3])C(C)=O, activation energy 73.9 ± 0.7 kcal/mol, reaction energy -13.1 ± 0.7 kcal/mol
* CC(=O)CCC(CCl)O[SiH3], activation energy 76.0 ± 0.7 kcal/mol, reaction energy -12.8 ± 0.7 kcal/mol
* C.O=C1CCC1(CCl)O[SiH3], activation energy 91.4 ± 0.7 kcal/mol, reaction energy +11.7 ± 0.7 kcal/mol  (loss of methane)
Reactions of N=C=C=CN=N.O=C1CNC1=S
* N=C=C1C=NNSC12NCC2=O, activation energy 7.7 ± 0.8 kcal/mol, reaction energy -38.4 ± 0.9 kcal/mol  ([4+2] cycloaddition)
* N=N/C=C(\C#[NH+])SC1=C([O-])CN1, activation energy 10.3 ± 0.9 kcal/mol, reaction energy +4.9 ± 0.8 kcal/mol  (addition)
* N=C=C1C=NNC2(NCC2=O)S1, activation energy 10.6 ± 0.8 kcal/mol, reaction energy -44.3 ± 0.9 kcal/mol  ([4+2] cycloaddition)
* N=C=C1C=NNC2(CNC2=S)O1, activation energy 14.8 ± 0.8 kcal/mol, reaction energy -41.7 ± 0.9 kcal/mol  ([4+2] cycloaddition)
* N=C=CC(N=N)SC1=NCC1=O, activation energy 17.6 ± 0.9 kcal/mol, reaction energy -26.8 ± 0.8 kcal/mol  (addition)
* N=N/C=C(/C#[NH+])SC1=C([O-])CN1, activation energy 19.0 ± 2.2 kcal/mol, reaction energy +6.1 ± 2.2 kcal/mol  (addition)
Reactions of CC(C)C=C=O.NC=C=C(F)Br
* CC(C)/C=C(O)\C(C=N)=C(\F)Br, activation energy 8.0 ± 0.8 kcal/mol, reaction energy -36.8 ± 0.8 kcal/mol  (addition)
Reactions of C=C=C/C=C\N.C[C@H](Cl)[C@@H](S)Br
* C=C=CC[C@@H](N)S[C@@H](Br)[C@H](C)Cl, activation energy 30.5 ± 0.9 kcal/mol, reaction energy -16.0 ± 0.9 kcal/mol  (addition)
* C=C(C/C=C\N)S[C@@H](Br)[C@H](C)Cl, activation energy 51.2 ± 0.9 kcal/mol, reaction energy -31.4 ± 0.8 kcal/mol  (addition)
Reactions of CNC(C)(O)/C(Br)=N/S
* Br.CNC(C)(O)C#[N+][S-], activation energy 32.6 ± 0.7 kcal/mol, reaction energy +26.3 ± 0.7 kcal/mol  (loss of hydrogen bromide)
* CC(=O)/C(Br)=N/S.CN, activation energy 37.7 ± 0.6 kcal/mol, reaction energy +12.5 ± 0.6 kcal/mol  (loss of methylamine)
* CNC(C)(Br)/C(O)=N/S, activation energy 51.0 ± 0.8 kcal/mol, reaction energy -7.9 ± 0.6 kcal/mol
* C/N=C(C)\C(Br)=N\S.O, activation energy 58.3 ± 0.6 kcal/mol, reaction energy +13.9 ± 0.6 kcal/mol  (loss of water)
* C/N=C(C)/C(Br)=N/S.O, activation energy 60.6 ± 0.6 kcal/mol, reaction energy +11.7 ± 0.6 kcal/mol  (loss of water)
Reactions of C=C(/C=C(\F)OC)CCNO
* COC1(F)C=C(CCNO)C1, activation energy 45.2 ± 0.8 kcal/mol, reaction energy +3.8 ± 0.8 kcal/mol  (ring closure (ring of 4))
* C=C(/C=C(\F)OC)CC=N.O, activation energy 60.3 ± 0.8 kcal/mol, reaction energy -26.2 ± 0.8 kcal/mol  (loss of water)
Reactions of C/C=C/CN(CN)C(C)=O
* C=CC(C)O/C(C)=N\CN, activation energy 58.7 ± 0.7 kcal/mol, reaction energy +19.6 ± 0.7 kcal/mol  ([3,3] sigmatropic shift)
* CCC1CN(C(C)=O)CN1, activation energy 63.1 ± 0.7 kcal/mol, reaction energy -11.2 ± 0.7 kcal/mol
* C/C=C/CNC(C)=O.C=N, activation energy 67.2 ± 0.7 kcal/mol, reaction energy +19.1 ± 0.7 kcal/mol
* CC[C@H]1CN(C(C)=O)[C@@H]1N, activation energy 98.6 ± 0.7 kcal/mol, reaction energy -3.1 ± 0.7 kcal/mol
Reactions of CC(C)=C(C)CC[SiH3]
* C=C(C)C(C)C.C=[SiH2], activation energy 62.3 ± 0.6 kcal/mol, reaction energy +41.6 ± 0.6 kcal/mol
* CC/C(C)=C(/C)C[SiH3], activation energy 90.7 ± 0.6 kcal/mol, reaction energy -1.6 ± 0.6 kcal/mol
* CCC(C[SiH3])=C(C)C, activation energy 90.9 ± 0.6 kcal/mol, reaction energy -1.8 ± 0.6 kcal/mol
* C.CC1=C(C)[SiH2]CC1, activation energy 107.2 ± 0.6 kcal/mol, reaction energy -6.7 ± 0.6 kcal/mol  (loss of methane)